Calculated relative energies of isomers, kcal/mol (electronic energies, gas phase; best shapes found; from a machine-learned potential, ±0.8 kcal/mol)

| isomer | energy |
|---|---|
| C=NCC(O)(CO)OC(C)=N | 0 |
| COC/N=C\C(=O)OC(C)N | 4 |
| C[C@@H](N)O[C@@]1(O)C=NCOC1 | 5 |
| C=N[C@H]1O[C@]1(CO)O[C@@H](C)N | 30 |